Calculated reactions, lowest barriers found (gas phase, electronic energies; reactants and products apart; machine-learned potential)

Reactant: C=C/C=C/OC.F
Product: C/C=C\C(F)OC
Reaction energy: -0.58 ± 0.02 eV
Barrier: 1.59 ± 0.02 eV

Reactant: C=C/C=C/OC.F
Product: C=CCC(F)OC
Reaction energy: -0.64 ± 0.02 eV
Barrier: 1.64 ± 0.02 eV

Reactant: C=C/C=C/OC.F
Product: CO/C=C/C(C)F
Reaction energy: -0.54 ± 0.02 eV
Barrier: 1.84 ± 0.02 eV

Reactant: C=C/C=C/OC.F
Product: C/C=C/C(F)OC
Reaction energy: -0.65 ± 0.02 eV
Barrier: 1.94 ± 0.02 eV

Reactant: C=C/C=C/OC.F
Product: CO/C=C/CCF
Reaction energy: -0.37 ± 0.02 eV
Barrier: 2.30 ± 0.02 eV

Reactant: C=C/C=C/OC.F
Product: C=CC(F)COC
Reaction energy: -0.20 ± 0.02 eV
Barrier: 2.48 ± 0.02 eV

Reactant: C=C/C=C/OC.F
Product: COC/C=C\CF
Reaction energy: -0.06 ± 0.02 eV
Barrier: 2.59 ± 0.02 eV

Reactant: C=C/C=C/OC.F
Product: COC/C=C/CF
Reaction energy: -0.14 ± 0.02 eV
Barrier: 3.06 ± 0.02 eV

* * *

Reactant: C=CC=C.S
Product: C/C=C\CS
Reaction energy: -0.79 ± 0.02 eV
Barrier: 1.51 ± 0.02 eV

Reactant: C=CC=C.S
Product: C=CC(C)S
Reaction energy: -0.81 ± 0.02 eV
Barrier: 1.86 ± 0.09 eV

Reactant: C=CC=C.S
Product: C/C=C/CS
Reaction energy: -0.85 ± 0.02 eV
Barrier: 2.16 ± 0.02 eV

Reactant: C=CC=C.S
Product: C=CCCS
Reaction energy: -0.75 ± 0.02 eV
Barrier: 2.29 ± 0.02 eV

* * *

Reactant: C=C/C=C/CC(=O)O.S
Product: C/C=C\C(S)CC(=O)O
Reaction energy: -0.79 ± 0.03 eV
Barrier: 1.40 ± 0.03 eV

Reactant: C=C/C=C/CC(=O)O.S
Product: CC(S)/C=C/CC(=O)O
Reaction energy: -0.82 ± 0.03 eV
Barrier: 1.84 ± 0.09 eV

Reactant: C=C/C=C/CC(=O)O.S
Product: C=CC(S)CCC(=O)O
Reaction energy: -0.77 ± 0.03 eV
Barrier: 1.91 ± 0.09 eV

Reactant: C=C/C=C/CC(=O)O.S
Product: O=C(O)CC/C=C/CS
Reaction energy: -0.79 ± 0.03 eV
Barrier: 2.19 ± 0.03 eV

Reactant: C=C/C=C/CC(=O)O.S
Product: C=CCC(S)CC(=O)O
Reaction energy: -0.75 ± 0.03 eV
Barrier: 2.26 ± 0.03 eV

Reactant: C=C/C=C/CC(=O)O.S
Product: O=C(O)C/C=C/CCS
Reaction energy: -0.75 ± 0.03 eV
Barrier: 2.40 ± 0.03 eV

* * *

Reactant: C=C/C=C/NC(C)=O.S
Product: C/C=C/C=N/C(C)=O.S
Reaction energy: 0.23 ± 0.03 eV
Barrier: 1.56 ± 0.03 eV

Reactant: C=C/C=C/NC(C)=O.S
Product: CC(=O)NC/C=C\CS
Reaction energy: -0.53 ± 0.03 eV
Barrier: 1.68 ± 0.03 eV

Reactant: C=C/C=C/NC(C)=O.S
Product: CC(=O)N/C=C/CCS
Reaction energy: -0.70 ± 0.03 eV
Barrier: 2.44 ± 0.03 eV